Calculated reactions, lowest barriers found (gas phase, electronic energies; reactants and products apart; closed-shell steps only; from a machine-learned potential)

Reactant: CCC#CN1SC1(C)C
Product: C=C(C)SN=C=CCC
Barrier: 35.6 ± 0.7 kcal/mol
Reaction energy: -17.4 ± 0.6 kcal/mol

Reactant: CCC#CN1SC1(C)C
Product: CCC#CN=S=C(C)C
Barrier: 36.6 ± 0.6 kcal/mol
Reaction energy: 8.4 ± 0.7 kcal/mol

Reactant: CCC#CN1SC1(C)C
Product: CC=C=C=NC(C)(C)S
Barrier: 44.2 ± 0.9 kcal/mol
Reaction energy: -12.6 ± 0.7 kcal/mol

Reactant: CCC#CN1SC1(C)C
Product: C=C(C)SNC#CCC
Barrier: 64.0 ± 0.6 kcal/mol
Reaction energy: -2.8 ± 0.6 kcal/mol

* * *

Reactant: CO/C(O)=C(\C)C(P)N=N
Product: COC(O)/C(C)=C/P.N#N
Barrier: 20.6 ± 0.7 kcal/mol
Reaction energy: -48.6 ± 0.7 kcal/mol

Reactant: CO/C(O)=C(\C)C(P)N=N
Product: CC(=C=O)C(P)N=N.CO
Barrier: 52.5 ± 0.7 kcal/mol
Reaction energy: 19.9 ± 0.7 kcal/mol

* * *

Reactant: BrC1CO1.C#[N+][O-]
Product: O=CCO/N=C\Br
Barrier: 29.2 ± 0.5 kcal/mol
Reaction energy: -44.6 ± 0.5 kcal/mol

Reactant: BrC1CO1.C#[N+][O-]
Product: O/N=C\Br.[C]1CO1
Barrier: 43.3 ± 0.5 kcal/mol
Reaction energy: 27.1 ± 0.5 kcal/mol

Reactant: BrC1CO1.C#[N+][O-]
Product: O/N=C\C1(Br)CO1
Barrier: 44.9 ± 0.5 kcal/mol
Reaction energy: -33.1 ± 0.5 kcal/mol

Reactant: BrC1CO1.C#[N+][O-]
Product: [O-][N+]#CC(Br)CO
Barrier: 48.5 ± 0.5 kcal/mol
Reaction energy: -37.6 ± 0.5 kcal/mol

Reactant: BrC1CO1.C#[N+][O-]
Product: C#[N+]OC(Br)C[O-]
Barrier: 61.9 ± 2.1 kcal/mol
Reaction energy: 45.5 ± 2.1 kcal/mol

* * *

Reactant: C#CC[C@H]1O[C@@H]1Oc1ccccc1
Product: C#CCC(=O)COc1ccccc1
Barrier: 56.9 ± 0.5 kcal/mol
Reaction energy: -18.0 ± 0.5 kcal/mol

* * *

Reactant: C=P(C)(C)C.CC(=O)C1CO1
Product: C=C(OP(C)(C)(C)C)C1CO1
Barrier: 9.4 ± 0.8 kcal/mol
Reaction energy: -14.5 ± 0.8 kcal/mol

Reactant: C=P(C)(C)C.CC(=O)C1CO1
Product: C/C(OP(C)(C)(C)C)=C1/CO1
Barrier: 18.5 ± 0.8 kcal/mol
Reaction energy: -2.6 ± 0.8 kcal/mol

* * *

Reactant: BC.C=C(C)C1CO1
Product: CBC(C)(C)C1CO1
Barrier: 2.4 ± 0.6 kcal/mol
Reaction energy: -31.0 ± 0.6 kcal/mol

Reactant: BC.C=C(C)C1CO1
Product: BCC(C)(C)C1CO1
Barrier: 16.1 ± 0.6 kcal/mol
Reaction energy: -21.6 ± 0.6 kcal/mol

Reactant: BC.C=C(C)C1CO1
Product: C=C(C)COCBC
Barrier: 29.9 ± 0.6 kcal/mol
Reaction energy: -34.4 ± 0.6 kcal/mol

Reactant: BC.C=C(C)C1CO1
Product: C=C(C)CBC.C=O
Barrier: 33.5 ± 0.6 kcal/mol
Reaction energy: -25.8 ± 0.6 kcal/mol

Reactant: BC.C=C(C)C1CO1
Product: C=C(C)C/C=[O+]\[BH2-]C
Barrier: 49.3 ± 2.1 kcal/mol
Reaction energy: -35.0 ± 0.6 kcal/mol